Computed activation energies (gas phase, electronic energies; relative to separate molecules)

Reactions of [N-]=[N+]=NCc1ccc(C(F)(F)F)cc1
1. N#N.N=Cc1ccc(C(F)(F)F)cc1; barrier 166 ± 9 kJ/mol
2. C=C1C=CC(C(F)(F)F)=CC1N=[N+]=[N-]; barrier 170 ± 4 kJ/mol
3. C=Nc1ccc(C(F)(F)F)cc1.N#N; barrier 170 ± 9 kJ/mol
4. C=N/N=N\c1ccc(C(F)(F)F)cc1; barrier 263 ± 4 kJ/mol
5. N=N/N=C\c1ccc(C(F)(F)F)cc1; barrier 265 ± 4 kJ/mol


Reactions of CC1=C[SiH]1N.CN(C)CC=N
1. C=C1[C@H]([C@H](N)CN(C)C)[Si@H]1N; barrier 154 ± 3 kJ/mol
2. C=C1[C@H](NCCN(C)C)[Si@H]1N; barrier 203 ± 3 kJ/mol
3. CC1=C[SiH]1NC=N.CN(C)C; barrier 366 ± 3 kJ/mol


Reactions of C1=CCC=C1.C=CCCS
1. C=CCCSC1C=CCC1; barrier 129 ± 3 kJ/mol
2. SCCCCC1C=CC=C1; barrier 133 ± 3 kJ/mol
3. CC(CCS)C1C=CC=C1; barrier 146 ± 3 kJ/mol